Computed reactions, easiest found (electronic energies, gas phase; products apart; ±3 kJ/mol)

CC1=C[C@H](C)[C@](C)(Cl)O1

| product | barrier (kJ/mol) | reaction energy (kJ/mol) |
|---|---|---|
| C=C1OC(C)=CC1C.Cl | 149 | +83 |
| CC1=C(C)OC(C)(Cl)C1 | 251 | -9 |
| C=C(Cl)C(C)/C=C(/C)O | 263 | +68 |
| CC(=O)C/C(C)=C(\C)Cl | 288 | +15 |
| C=C(Cl)C(C)CC(C)=O | 308 | +21 |
| CC(=O)/C=C\C(C)(C)Cl | 340 | +28 |
| C=C=C[C@H](C)[C@@](C)(O)Cl | 349 | +116 |